Calculated reactions (gas phase, no zero-point energy; relative to separate molecules; ±0.8 kcal/mol)

reaction, barrier (kcal/mol)
Br.C#CCC1=CC(=O)C=CC1=O>>C#CCC1=CC(O)(Br)C=CC1=O,17.6
Br.C#CCC1=CC(=O)C=CC1=O>>C=C(Br)CC1=CC(=O)C=CC1=O,33.2
Br.C#CCC1=CC(=O)C=CC1=O>>C#CCC1(Br)CC(=O)C=CC1=O,40.4
Br.C#CCC1=CC(=O)C=CC1=O>>C#CCC1=CC(=O)C(Br)CC1=O,41.3